Isomers, calculated energies in kcal/mol (gas phase, no zero-point energy; best shapes found; machine-learned potential, ±0.6 kcal/mol)

| isomer | energy |
|---|---|
| FCC1C=COC=C1 | 0 |
| C=C/C(=C\C=O)CF | 6 |
| FCC1=C[C@H]2O[C@H]2C1 | 12 |
| C#CC(CF)CC=O | 22 |

---

| isomer | energy |
|---|---|
| O=C=C(C=S)CC=O | 0 |
| O=C=C(C=O)CC=S | 2 |
| O=C=C1C[C@H]2O[C@@H]1S2 | 24 |

---

| isomer | energy |
|---|---|
| C/N=C/C(C)O | 0 |
| C/N=C/CCO | 2 |
| CN/C=C/CO | 8 |
| CN/C=C\CO | 9 |

---

| isomer | energy |
|---|---|
| CC[C@H]1NNCS[C@H](C)C1=O | 0 |
| C=NN[C@H](CC)C(=O)[C@@H](C)S | 9 |
| CCC1=C(C(C)S)OCNN1 | 10 |